Lowest calculated barriers found (gas phase, no zero-point energy; products apart; closed-shell steps only)

**CN1CCN(C)C1=O**
  CN1[CH-]C[NH+](C)C1=O   barrier 339 ± 2 kJ/mol   ΔE 307 ± 2 kJ/mol
  COC1=NCCN1C   barrier 351 ± 2 kJ/mol   ΔE 104 ± 2 kJ/mol
  CN1CCN2CC12O   barrier 357 ± 2 kJ/mol   ΔE 210 ± 2 kJ/mol
  C/N=C/CN(C)C=O   barrier 427 ± 2 kJ/mol   ΔE 105 ± 2 kJ/mol
  CN(C)CCN=C=O   barrier 436 ± 3 kJ/mol   ΔE 91 ± 2 kJ/mol
  C=CN(C)/C(O)=N/C   barrier 485 ± 2 kJ/mol   ΔE 145 ± 2 kJ/mol

**CC1=CCONO1**
  C=CC(C)=O.N=O   barrier 90 ± 2 kJ/mol   ΔE -2 ± 2 kJ/mol
  CC(=O)/C=C\ON   barrier 195 ± 9 kJ/mol   ΔE -119 ± 2 kJ/mol